Loss of ethylene, calculated reaction energy (gas phase, electronic energies; products apart; closed-shell steps only; from a machine-learned potential)

(reaction energy; kJ/mol)
C=C[C@](F)(CC)[C@@H](C)PF → C/C=C(\F)C(C)PF.C=C: +102 ± 3
C/C=C(/Cl)C(C)(C)CC → C=C.CCC(Cl)=C(C)C: +86 ± 3
CCOCCO → C=C.OCCO: +80 ± 1
CCC(=S)C(C)(C)CN → C=C.CC(C)(C=S)CN: +118 ± 3
CC/C=C/NCC → C=C.CCCC=N: +80 ± 2
CCB(O)C(O)CO → C=C.OBC(O)CO: +150 ± 2
CCN(C)C(F)(CC)CC → C=C.CCC(F)(CC)NC: +76 ± 3
C=C(CC)C(CN)N1COC1 → C=C.C=CC(CN)N1COC1: +121 ± 3
BC(=C=NCC)CO → BC(=C=N)CO.C=C: +99 ± 2
C=C(PC)C(F)(CC)OC → C=C.CO/C(F)=C(\C)PC: +125 ± 3
C=C(Br)C(=O)CC → C=C.CC(Br)=C=O: +151 ± 2
CCS/C(=C/CF)CC → C=C.CCC(=S)CCF: +94 ± 3